Calculated reactions (gas phase, no zero-point energy; relative to separate molecules; products apart, ions in contact; closed-shell steps only)

reactant: C=C(O)S[CH:2]=[O:3].C[NH:1]C(Br)PN
product: C=C(O)S[C@@H:2]([N:1](C)[C@H](Br)PN)[OH:3]
bonds: broken N1–H4; formed N1–C2, H4–O3
barrier: 40.3 ± 0.9 kcal/mol
reaction energy: -4.5 ± 0.9 kcal/mol

reactant: C=C(O)[S:2][CH:3]=O.CNC(Br)[PH:1]N
product: C=C(O)[S-:2].CNC(Br)[P:1]=[NH2+].O=[CH2:3]
bonds: broken P1–H4, S2–C3; formed H4–C3
barrier: 53.9 ± 2.2 kcal/mol
reaction energy: 39.6 ± 2.2 kcal/mol

reactant: CNC(Br)[PH:1]N.O=CS[C:3](O)=[CH2:2]
product: CN[C@H](Br)[P:1](N)[C@@:3](O)(SC=O)[CH3:2]
bonds: broken P1–H4; formed P1–C3, H4–C2
barrier: 72.6 ± 0.8 kcal/mol
reaction energy: -25.6 ± 0.9 kcal/mol

reactant: C[C@:1]12[C@H](OCBr)N(O)[C@H:3]([O:2]1)[S:4]2
product: C[C:1](C(OCBr)N(O)[CH:3]=[O:2])=[S:4]
bonds: broken C1–O2, C3–S4
barrier: 17.4 ± 0.8 kcal/mol
reaction energy: -17.8 ± 0.9 kcal/mol

reactant: C[C@:1]12[C@H](OCBr)N(O)[C@H:3]([O:2]1)[S:4]2
product: C[C:1](C(OCBr)N(O)[CH:3]=[S:4])=[O:2]
bonds: broken C1–S4, O2–C3
barrier: 21.6 ± 0.8 kcal/mol
reaction energy: -23.3 ± 0.8 kcal/mol

reactant: C[C@]12O[C@H](S1)[N:1]([OH:2])[C@H:3]2OCBr
product: C[C@]12O[C@H](S1)[N:1]=[C:3]2OCBr.[OH2:2]
bonds: broken N1–O2, C3–H4; formed O2–H4
barrier: 72.4 ± 0.8 kcal/mol
reaction energy: -17.0 ± 0.8 kcal/mol

reactant: CCC1=C[O:1][C:2]1(C)N
product: CC/C(C=[O:1])=[C:2](/C)N
bonds: broken O1–C2
barrier: 11.2 ± 0.6 kcal/mol
reaction energy: -25.6 ± 0.6 kcal/mol

reactant: C=C1[CH:3]([CH2:2][BH2:1])[CH2:4]1
product: C=C([CH:3]=[CH2:2])[CH2:4][BH2:1]
bonds: broken B1–C2, C3–C4; formed B1–C4
barrier: 9.9 ± 0.4 kcal/mol
reaction energy: -21.9 ± 0.4 kcal/mol

reactant: B[CH2:1][CH:2]1C(=[CH2:4])[CH2:3]1
product: B/[CH:1]=[CH:2]/C(=[CH2:3])[CH3:4]
bonds: broken C1–H5, C2–C3; formed C4–H5
barrier: 59.5 ± 0.4 kcal/mol
reaction energy: -29.6 ± 0.4 kcal/mol

reactant: C1C(=[CH2:4])[CH:3]1[CH2:2][BH2:1]
product: C1C([CH3:4])=[CH:3]1.[BH:1]=[CH2:2]
bonds: broken B1–H5, C2–C3; formed C4–H5
barrier: 77.5 ± 0.4 kcal/mol
reaction energy: 48.2 ± 0.4 kcal/mol

reactant: OC1(Br)C[C:4]1=[CH2:3].SC1=[CH:1]C[CH:2]=N1
product: O[C@@]1(Br)C[C@@:4]12[C@H:2]1C[C@H:1](C(S)=N1)[CH2:3]2
bonds: formed C1–C3, C2–C4
barrier: 12.3 ± 0.8 kcal/mol
reaction energy: -49.0 ± 0.8 kcal/mol

reactant: C1=NC([SH:1])=[CH:2]C1.OC1(Br)C[C:4]1=[CH2:3]
product: O[C@@]1(Br)C[C@@H:4]1[CH2:3][C@@H:2]1CC=NC1=[S:1]
bonds: broken S1–H5; formed C2–C3, H5–C4
barrier: 18.6 ± 0.8 kcal/mol
reaction energy: -41.9 ± 0.8 kcal/mol

reactant: C1=NC([SH:1])=[CH:2]C1.OC1(Br)C[C:4]1=[CH2:3]
product: O[C@@]1(Br)C[C@@H:4]1[CH2:3][C@H:2]1CC=NC1=[S:1]
bonds: broken S1–H5; formed C2–C3, H5–C4
barrier: 18.7 ± 0.8 kcal/mol
reaction energy: -43.2 ± 0.8 kcal/mol

reactant: C1=NC([SH:1])=[CH:2]C1.C=C1C[C:3]1([OH:4])[Br:5]
product: C1=NC(=[S:1])[CH2:2]C1.C=C1C[C:3]1=[O:4].[BrH:5]
bonds: broken S1–H6, C3–Br5, O4–H7; formed C2–H7, H6–Br5
barrier: 27.0 ± 0.8 kcal/mol
reaction energy: 15.1 ± 0.9 kcal/mol

reactant: OC1(Br)C(=[CH2:3])[CH2:4]1.S[C:1]1=[CH:2]CC=N1
product: O[C@]1(Br)C([CH2:3][C@@:1]2(S)N=CC[CH2:2]2)=[CH:4]1
bonds: broken C4–H5; formed C1–C3, C2–H5
barrier: 41.0 ± 0.9 kcal/mol
reaction energy: -21.0 ± 0.8 kcal/mol

reactant: CC(C)(/[CH:1]=C/[NH2:2])[N:3]=[O:4]
product: CC1(C)[CH:1](C=[NH:2])[N:3]1[OH:4]
bonds: broken N2–H5; formed C1–N3, O4–H5
barrier: 43.5 ± 0.6 kcal/mol
reaction energy: 5.0 ± 0.6 kcal/mol

reactant: C[C:1](C)(N=[O:4])/[CH:2]=[CH:3]/N
product: C[C:1](C)=N[OH:4].N[C:3]#[CH:2]
bonds: broken C1–C2, C3–H5; formed O4–H5
barrier: 60.4 ± 0.6 kcal/mol
reaction energy: 24.5 ± 0.6 kcal/mol

reactant: CC(C)(N=O)/[CH:1]=C/[NH2:2]
product: CC(C)(N=O)[CH2:1]C=[NH:2]
bonds: broken N2–H3; formed C1–H3
barrier: 63.3 ± 0.6 kcal/mol
reaction energy: -1.4 ± 0.6 kcal/mol

reactant: CC1=CO[N:3]([CH3:4])[C:2]1(C)C=[CH2:1]
product: CC(=C/O[N:3]=[CH2:4])/[C:2](C)=C\[CH3:1]
bonds: broken C2–N3, C4–H5; formed C1–H5
barrier: 44.3 ± 0.7 kcal/mol
reaction energy: 1.2 ± 0.7 kcal/mol

reactant: CO[C@H](N)[C@@H:1](C(C)=[S:4])[S:2][CH3:3]
product: COC(N)/[CH:1]=C(\C)[SH:4].[S:2]=[CH2:3]
bonds: broken C1–S2, C3–H5; formed S4–H5
barrier: 40.5 ± 0.7 kcal/mol
reaction energy: 30.8 ± 0.7 kcal/mol

reactant: CS[C@H](C(C)=S)[C@H:2]([O:1]C)[NH2:3]
product: CSC(C(C)=S)[CH:2]=[NH:3].C[OH:1]
bonds: broken O1–C2, N3–H4; formed O1–H4
barrier: 57.9 ± 0.7 kcal/mol
reaction energy: 18.6 ± 0.7 kcal/mol

reactant: CO[C@H](N)[C@H:1](SC)C(C)=[S:2]
product: COC(N)/[C:1](SC)=C(\C)[SH:2]
bonds: broken C1–H3; formed S2–H3
barrier: 59.8 ± 0.7 kcal/mol
reaction energy: 0.9 ± 0.7 kcal/mol